Calculated reactions (gas phase, electronic energies; relative to separate molecules; closed-shell steps only; machine-learned potential)

**N#CO[Si@@]1(F)N[C@H]1S**
  N#CO[Si](N)(F)C=S   activation energy 86 ± 2 kJ/mol
  N#CO[Si-](F)/[NH+]=C/S   activation energy 95 ± 2 kJ/mol  (ring opening)
  O=C=N[Si@@]1(F)N[C@H]1S   activation energy 148 ± 6 kJ/mol  ([1,3] shift of a group)
  N#CO[Si]1(F)C=N1.S   activation energy 243 ± 2 kJ/mol  (loss of hydrogen sulfide)
  F[Si@]12N[C@H]1SN[C]O2   activation energy 246 ± 3 kJ/mol


**CO.CS(=O)c1ccccc1**
  COc1ccccc1.CSO   activation energy 203 ± 4 kJ/mol
  COC1CC=CC=C1S(C)=O   activation energy 271 ± 3 kJ/mol  (addition)
  C[S+](O)C1=C[CH-]C=CC1CO   activation energy 331 ± 3 kJ/mol  (addition)
  COC1C=CC=C(S(C)=O)C1   activation energy 347 ± 9 kJ/mol  (addition)


**C#N.c1ccc(Oc2ccccc2)cc1**
  C1=C[C@@H]2C=N[C@H]1C=C2Oc1ccccc1   activation energy 188 ± 4 kJ/mol  ([4+2] cycloaddition)


**CO[C@@H]1C[C@](C)(F)C=C=C1C**
  C=O.CC1=CCC(C)(F)C=C1   activation energy 184 ± 3 kJ/mol  (loss of formaldehyde)
  C#C/C(C)=C\OC.C=C(C)F   activation energy 218 ± 3 kJ/mol  (retro-[4+2] cycloaddition)
  COC1C=C(C)C=C=C1C.F   activation energy 249 ± 3 kJ/mol  (loss of hydrogen fluoride)
  C=C1C=C=C(C)C(OC)C1.F   activation energy 255 ± 3 kJ/mol  (loss of hydrogen fluoride)
  CC1=C=CC(C)(F)C=C1.CO   activation energy 287 ± 3 kJ/mol  (loss of methanol)
  CO[C@@H]1C[C@]2(F)C=C[C@@]1(C)C2   activation energy 378 ± 3 kJ/mol


**Cl/C=C\c1ccco1**
  Cl[C@@H]1C=C2OC=C[C@@H]21   activation energy 275 ± 2 kJ/mol  (ring closure (ring of 4))
  O/C=C\C=C=C=CCl   activation energy 384 ± 2 kJ/mol
  O=CC=C=C/C=C\Cl   activation energy 386 ± 2 kJ/mol
  ClC=C=C1C=CCO1   activation energy 426 ± 2 kJ/mol  ([1,5] hydrogen shift)
  O=C[C@@H]1C=C=C[C@H]1Cl   activation energy 427 ± 9 kJ/mol  ([3,3] sigmatropic shift)
  Cl[C@@H]1C=C2C=C[C@H]1O2   activation energy 491 ± 9 kJ/mol  (ring closure (ring of 5))


**B1NO1.N#CC(N)O**
  NC(O)C1=N[NH+]1B[O-]   activation energy 45 ± 3 kJ/mol
  NC(O)C1=NBNO1   activation energy 57 ± 2 kJ/mol


**C=C(C)/C=N\C(=O)COC(C)=O**
  C=C1OCC(=O)NC(C(=C)C)O1   activation energy 231 ± 4 kJ/mol


**O=C(CC1CO1)/N=C/c1ccc(C(F)(F)F)cc1**
  CC(=O)CC(=O)/N=C/c1ccc(C(F)(F)F)cc1   activation energy 261 ± 10 kJ/mol


**COC(=O)c1cccc(CN)c1**
  C=N.COC(=O)c1ccccc1   activation energy 444 ± 4 kJ/mol


**C/C=C/SC(C)(O)SN**
  CC(=O)SN.CCC=S   activation energy 162 ± 3 kJ/mol
  C/C=C/S.CC(=O)SN   activation energy 178 ± 3 kJ/mol
  C=C(O)SN.CCC=S   activation energy 197 ± 3 kJ/mol
  C[C@@H]1CS[C@](C)(SN)O1   activation energy 263 ± 3 kJ/mol
  CC[C@@H]1NS[C@@](C)(O)S1   activation energy 281 ± 3 kJ/mol


**CP(C)CC(=O)/N=C\Oc1ccccc1**
  CP(C)C/C(=N/C=O)Oc1ccccc1   activation energy 204 ± 4 kJ/mol  ([1,5] shift of a group)


**CN(C)CC(=O)/N=C\C1CO1**
  CN(C)C/C(O)=N/C=C1\CO1   activation energy 171 ± 3 kJ/mol  ([1,5] hydrogen shift)